C=C(C)C=N with 16 partners: lowest calculated barriers found (gas phase, no zero-point energy; relative to separate molecules; closed-shell steps only; machine-learned potential, ±0.03 eV)

| partner | products | barrier (eV) | reaction energy (eV) |
|---|---|---|---|
| formic acid | C=C(C)C(N)OC=O | 0.31 | -0.51 |
| methylenetrimethylphosphorane | C=C(C)C1CP(C)(C)(C)N1 | 0.68 | -0.72 |
| hydrogen sulfide | C/C(=C/N)CS | 0.81 | -0.68 |
| cyclopentadiene | C[C@@]1(C=N)C[C@@H]2C=C[C@H]1C2 | 0.83 | -0.97 |
| hydrogen fluoride | C/C(=C/N)CF | 0.95 | -0.27 |
| 1-methoxybutadiene | CO[C@@H]1C=CC[C@@](C)(C=N)C1 | 1.08 | -1.50 |
| methyl vinyl ether | COC1CCC(C)=CN1 | 1.14 | -1.59 |
| furan | C=C(C)[C@@H]1N[C@H]2C=C[C@@H]1O2 | 1.20 | +0.11 |
| vinyl alcohol | CC(C=N)CCC=O | 1.20 | -1.16 |
| hydroxylamine | C/C(=C/N)CNO | 1.23 | -0.69 |
| pyrrole | C[C@@]1(C=N)C[C@@H]2C=C[C@H]1N2 | 1.23 | +0.01 |
| phosphine | C/C(=C/N)CP | 1.26 | -0.87 |
| pyridine | C=C(C)[C@@H]1N[C@H]2C=C[C@@H]1N=C2 | 1.56 | +0.60 |
| ethanol | C=C(C)C(N)OCC | 1.71 | -0.56 |
| trimethylphosphine | C/C(=C/N)CCP(C)C | 2.20 | -0.71 |
| N,N-dimethylvinylamine | C=C(C)C(=N)CCN(C)C | 2.50 | -0.88 |